Computed reactant, transition state and product (gas phase, electronic energies; ±0.6 kcal/mol)

COCC(=O)/C=C(/O)Cl → COCC(=O)C=C=O.Cl (loss of hydrogen chloride)

16
reactant, positions in Å
C 0.174 -1.167 0.568
C -0.177 0.285 0.252
O -1.318 0.635 0.034
C 0.993 1.176 0.251
C 0.980 2.491 0.000
O 2.112 3.212 0.036
O -0.917 -2.026 0.605
C -1.423 -2.322 -0.684
Cl -0.419 3.403 -0.388
H 0.643 -1.185 1.555
H 0.933 -1.498 -0.157
H 1.961 0.751 0.479
H 1.906 4.129 -0.168
H -1.722 -1.416 -1.209
H -0.677 -2.863 -1.274
H -2.294 -2.954 -0.541

16
transition state, 46.4 kcal/mol above the reactant
C 0.487 0.709 1.083
C -0.311 -0.171 0.127
O -1.242 0.259 -0.519
C 0.170 -1.559 0.094
C -0.346 -2.538 -0.644
O -0.286 -3.733 -0.969
O 0.046 2.023 1.168
C 0.387 2.792 0.028
Cl -1.923 -2.065 -1.818
H 0.405 0.269 2.079
H 1.544 0.651 0.784
H 1.011 -1.844 0.713
H -1.346 -3.445 -1.765
H 1.471 2.792 -0.122
H -0.106 2.415 -0.867
H 0.054 3.806 0.226

16
product, 3.5 kcal/mol relative to the reactant
C 0.640 0.744 1.243
C 0.067 -0.387 0.397
O -0.874 -0.235 -0.353
C 0.760 -1.667 0.579
C 0.348 -2.712 -0.127
O -0.017 -3.608 -0.747
O -0.026 1.955 1.107
C 0.258 2.603 -0.120
Cl -2.657 -1.727 -2.407
H 0.570 0.443 2.290
H 1.709 0.836 1.000
H 1.589 -1.801 1.256
H -3.325 -2.433 -3.233
H 1.330 2.809 -0.204
H -0.068 2.002 -0.969
H -0.286 3.541 -0.113

Bond lengths, start to saddle to product (Å; atoms in order): C5–Cl9 1.71, 2.02, 3.90; O6–H13 0.96, 1.36, 4.30; Cl9–H13 2.45, 1.50, 1.28